Computed reactions, easiest found (gas phase, no zero-point energy; reactants and products apart; closed-shell steps only; machine-learned potential)

**O=C(O)[C@H]1O[C@H]2C[C@@H]1CO2**

| product | barrier (kJ/mol) | reaction energy (kJ/mol) |
|---|---|---|
| C1O[C@@H]2C[C@H]1CO2.O=C=O | 342 ± 2 | -15 ± 2 |
| O=C(O)C(=O)C1C[CH-][OH+]C1 | 444 ± 9 | 374 ± 2 |
| O=C(O)[C@@H](O)[C@@H]1C[C]OC1 | 481 ± 2 | 196 ± 2 |

**CC1=NC1CCl.CCCN=C=O**

| product | barrier (kJ/mol) | reaction energy (kJ/mol) |
|---|---|---|
| CC/C=N\C(=O)[C@]1(C)N[C@H]1CCl | 149 ± 4 | -76 ± 4 |
| CCCNC(=O)[C@H](Cl)[C@@H]1N=C1C | 299 ± 4 | -88 ± 4 |

**CCC1=CC1O.NC(=O)c1nc(=S)oo1**

| product | barrier (kJ/mol) | reaction energy (kJ/mol) |
|---|---|---|
| CC[C@]1(OC(=N)c2nc(=S)oo2)C[C@@H]1O | 126 ± 4 | -80 ± 4 |
| CC[C@H]1[C@H](O)[C@@H]1OC(=N)c1nc(=S)oo1 | 154 ± 5 | -80 ± 4 |
| C/C=C1/[C@H](O)[C@H]1[C@@](N)(O)c1nc(=S)oo1 | 157 ± 4 | -47 ± 4 |